Easiest computed reactions found for O=C(Cl)CC1CC1, by partner (electronic energies, gas phase; reactants and products apart; closed-shell steps only; from a machine-learned potential, ±0.03 eV)

| partner | products | barrier (eV) | reaction energy (eV) |
|---|---|---|---|
| trimethylamine | CCl.CN(C)C(=O)CC1CC1 | 2.44 | -0.45 |
| ammonia | NC(O)(Cl)CC1CC1 | 1.54 | -0.16 |
| nitrone | C=NC.ClC1(CC2CC2)OO1 | 2.05 | 1.93 |
| hydrogen sulfide | Cl.O=C(S)CC1CC1 | 1.17 | -0.08 |
| hydrazine | Cl.NNC(=O)CC1CC1 | 0.21 | -0.65 |
| phosphaethene | CPO/C(Cl)=C\C1CC1 | 1.09 | -0.74 |
| aniline | N=C1C=CC=C[C@@H]1[C@](O)(Cl)CC1CC1 | 1.43 | 0.78 |